Easiest reactions found, calculated (gas phase, electronic energies; reactants and products apart; closed-shell steps only; machine-learned potential)

CC1(N)OP1.O=Cn1ncnc1F
- CC1(N)OP1OCn1ncnc1F: energy change -31.8 ± 0.9 kcal/mol; Ea = 43.4 ± 0.9 kcal/mol

C=C(C(=O)CC)C(F)=S
- CCC(=O)C1=C(F)SC1: energy change 2.0 ± 0.6 kcal/mol; Ea = 32.8 ± 0.7 kcal/mol
- C=C1C(=O)CCC1(F)S: energy change -12.3 ± 0.6 kcal/mol; Ea = 66.6 ± 0.6 kcal/mol
- C=C=C(F)S.CC=C=O: energy change 55.9 ± 0.6 kcal/mol; Ea = 70.7 ± 0.7 kcal/mol

CN(CN)C(C)(C)S
- C[NH+](CN)C(C)(C)[S-]: energy change 14.2 ± 0.6 kcal/mol; Ea = 27.6 ± 0.6 kcal/mol
- C.CC(=S)N(C)CN: energy change -1.6 ± 0.6 kcal/mol; Ea = 84.0 ± 2.1 kcal/mol
- CC(C)=NCN.CS: energy change 9.7 ± 0.6 kcal/mol; Ea = 84.3 ± 0.6 kcal/mol

CC(C)C(C)(C)/C=C\O
- C.C/C(=C/C=O)C(C)C: energy change 5.6 ± 0.4 kcal/mol; Ea = 62.0 ± 0.4 kcal/mol
- CC(C)C(C)(C)CC=O: energy change -9.4 ± 0.4 kcal/mol; Ea = 64.5 ± 0.4 kcal/mol
- CC(C)=CC=O.CCC: energy change 7.4 ± 0.4 kcal/mol; Ea = 65.5 ± 0.4 kcal/mol
- C[C@H]1C[C@H](O)CC1(C)C: energy change -16.1 ± 0.4 kcal/mol; Ea = 102.1 ± 0.4 kcal/mol
- CC1CC=CC1(C)C.O: energy change -6.1 ± 0.4 kcal/mol; Ea = 102.5 ± 0.4 kcal/mol
- C[C@H]1C[C@H](CO)C1(C)C: energy change 2.4 ± 0.4 kcal/mol; Ea = 104.6 ± 0.4 kcal/mol
- CC(/C=C\O)C(C)(C)C: energy change -3.6 ± 0.4 kcal/mol; Ea = 124.7 ± 0.4 kcal/mol

C=C1OC1C=O
- O=CC1CC1=O: energy change -11.0 ± 0.2 kcal/mol; Ea = 28.4 ± 2.0 kcal/mol
- O=C1C[C@H]2O[C@@H]12: energy change -3.4 ± 0.2 kcal/mol; Ea = 54.6 ± 0.2 kcal/mol
- C=C1O/C1=C/O: energy change 20.1 ± 0.2 kcal/mol; Ea = 72.3 ± 0.3 kcal/mol

N[C@]1(P)CC[C@@H]2C[C@]2(S)O1
- N[C@](O)(P)CC[C@@H]1CC1=S: energy change 20.6 ± 0.7 kcal/mol; Ea = 40.1 ± 0.7 kcal/mol
- NC1(P)CCCCC(=S)O1: energy change -13.6 ± 0.7 kcal/mol; Ea = 62.0 ± 0.7 kcal/mol
- C[C@H]1CC[C@](N)(P)OC1=S: energy change -18.7 ± 0.7 kcal/mol; Ea = 64.3 ± 0.7 kcal/mol

CBC(C)(N)N=O
- C[BH2-]CC(N)=[N+]=O: energy change 24.8 ± 0.5 kcal/mol; Ea = 33.1 ± 0.5 kcal/mol
- C[BH-]1CC1([NH3+])N=O: energy change 21.6 ± 0.5 kcal/mol; Ea = 61.6 ± 0.5 kcal/mol

C=CC(Cl)=C=C(C)C
- CC(C)=C1CC=C1Cl: energy change -5.5 ± 0.6 kcal/mol; Ea = 36.3 ± 0.6 kcal/mol
- C=C(C)C1=C(Cl)C1C: energy change 17.8 ± 0.6 kcal/mol; Ea = 55.3 ± 0.6 kcal/mol
- C=C=C=C=C(C)C.Cl: energy change 33.6 ± 0.6 kcal/mol; Ea = 64.3 ± 2.1 kcal/mol
- C=C/C(Cl)=C\C(=C)C: energy change -11.3 ± 0.6 kcal/mol; Ea = 68.0 ± 0.6 kcal/mol
- CC#C/C(Cl)=C\CC: energy change 0.3 ± 0.6 kcal/mol; Ea = 79.4 ± 0.6 kcal/mol
- C#C.CC(C)C#CCl: energy change 51.4 ± 0.6 kcal/mol; Ea = 80.8 ± 0.6 kcal/mol

CNNC(C)(C)ON
- CNN=C(C)C.NO: energy change 10.1 ± 0.6 kcal/mol; Ea = 49.2 ± 0.6 kcal/mol
- C=N.CC(C)(N)ON: energy change -5.7 ± 0.6 kcal/mol; Ea = 70.5 ± 0.6 kcal/mol

C=NOC(F)CC(C)=N
- C#N.CC(=N)CC(O)F: energy change -25.5 ± 0.6 kcal/mol; Ea = 55.9 ± 0.6 kcal/mol
- C=NO/C=C/C(C)=N.F: energy change 16.4 ± 0.6 kcal/mol; Ea = 60.5 ± 0.6 kcal/mol
- CC(=N)/C=C/F.CN=O: energy change 36.1 ± 0.6 kcal/mol; Ea = 67.5 ± 0.7 kcal/mol
- CC(=N)/C=C\F.CN=O: energy change 36.5 ± 0.6 kcal/mol; Ea = 69.1 ± 0.7 kcal/mol
- C=NOC(F)CC(=C)N: energy change 2.7 ± 0.6 kcal/mol; Ea = 70.5 ± 0.6 kcal/mol
- C=NO.CC(=N)/C=C\F: energy change 23.6 ± 0.6 kcal/mol; Ea = 77.7 ± 0.6 kcal/mol
- [CH]NOC(F)CC(C)=N: energy change 41.7 ± 0.6 kcal/mol; Ea = 80.7 ± 0.6 kcal/mol
- C.C=NOC(F)CC#N: energy change 5.6 ± 0.6 kcal/mol; Ea = 101.2 ± 0.7 kcal/mol

C#CC(O)F.C=CC1=NON1C
- CN1ON2C=C(C(O)F)CC=C12: energy change -39.1 ± 0.8 kcal/mol; Ea = 25.4 ± 0.8 kcal/mol
- CC(C=C=C(O)F)C1=NON1C: energy change -21.1 ± 0.8 kcal/mol; Ea = 36.8 ± 0.8 kcal/mol

C[C@H]1CC[C@H](Cl)[C@H](O)C1
- C[C@H]1CC=C[C@H](O)C1.Cl: energy change 23.0 ± 0.6 kcal/mol; Ea = 56.4 ± 0.6 kcal/mol
- C[C@H]1CCC[C@](O)(Cl)C1: energy change -3.0 ± 0.6 kcal/mol; Ea = 62.2 ± 0.7 kcal/mol
- C[C@@H]1C=C[C@@H](Cl)CC1.O: energy change 16.1 ± 0.6 kcal/mol; Ea = 81.4 ± 0.6 kcal/mol
- CC(C)CCC(Cl)C=O: energy change 16.8 ± 0.6 kcal/mol; Ea = 98.5 ± 0.6 kcal/mol
- CC(CC=O)CCCCl: energy change 17.6 ± 0.6 kcal/mol; Ea = 100.7 ± 0.6 kcal/mol